Computed activation energies (gas phase, electronic energies; relative to separate molecules)

# CC#CCC(CN)CC(=O)O
→ CC#CCC1CNC(=O)C1.O: activation energy 179 ± 3 kJ/mol  (loss of water)
→ C=C(CC#CC)CC(=O)O.N: activation energy 298 ± 3 kJ/mol  (loss of ammonia)
→ CC#CCC(C)CN.O=C=O: activation energy 329 ± 3 kJ/mol  (loss of carbon dioxide)
→ C/C=C1/CC(CC(=O)O)CN1: activation energy 346 ± 9 kJ/mol


# C=C.Nc1ccccc1
→ NC1=C[C@H]2C=C[C@@H]1CC2: activation energy 150 ± 3 kJ/mol  ([4+2] cycloaddition)
→ N[C@@]12C=C[C@@H](C=C1)CC2: activation energy 152 ± 3 kJ/mol  ([4+2] cycloaddition)
→ CCC1C=CC=CC1=N: activation energy 183 ± 3 kJ/mol  (addition)
→ C=CC1C=CCC=C1N: activation energy 259 ± 3 kJ/mol  (addition)
→ C=C[C@@H]1C=C[C@@H](N)C=C1: activation energy 270 ± 3 kJ/mol  (addition)
→ NCCc1ccccc1: activation energy 281 ± 3 kJ/mol


# CC(=S)C(=O)C=C=O
→ C=C1SC(=O)C=C1O: activation energy 126 ± 2 kJ/mol
→ CC(=S)C(O)=C=C=O: activation energy 225 ± 2 kJ/mol  ([1,3] hydrogen shift)
→ C=C(S)C(=O)C=C=O: activation energy 262 ± 3 kJ/mol  ([1,3] hydrogen shift)
→ C=C1SC(=O)CC1=O: activation energy 274 ± 3 kJ/mol


# C=COC=C=S.CCC(S)CO
→ CC[C@H](CO)S[C@@H](C)OC=C=S: activation energy 162 ± 4 kJ/mol  (addition)
→ C=CO[C@H]1S[C@H]1CC[C@@H](S)CO: activation energy 179 ± 4 kJ/mol
→ C=CO[C@H](C=S)OC[C@@H](S)CC: activation energy 226 ± 4 kJ/mol  (addition)


# C=CF.CBC
→ CB(C)CCF: activation energy 15 ± 2 kJ/mol  (addition)
→ CB(C)C(C)F: activation energy 30 ± 2 kJ/mol  (addition)
→ CBCC(C)F: activation energy 89 ± 2 kJ/mol
→ CB(C)/C=C\F.[H][H]: activation energy 105 ± 2 kJ/mol
→ CBC(F)CC: activation energy 107 ± 2 kJ/mol
→ C.CB/C=C/F: activation energy 129 ± 2 kJ/mol


# C=C(N=O)/C(CN)=C(\C)CC
→ CC/C(C)=C1\C[NH2+]C\C1=N/[O-]: activation energy 95 ± 3 kJ/mol  (ring closure (ring of 5))
→ C=C(CC)/C(CN)=C(\C)N=O: activation energy 144 ± 3 kJ/mol  ([1,5] hydrogen shift)
→ CCC1CCC(N=O)=C1CN: activation energy 300 ± 9 kJ/mol
→ C=C(N=O)[C@]1([C@H](C)CC)CN1: activation energy 319 ± 3 kJ/mol
→ C=C(/C=C(\C)CC)N=O.C=N: activation energy 424 ± 3 kJ/mol